Easiest reactions found, calculated (gas phase, electronic energies; reactants and products apart; closed-shell steps only; ±3 kJ/mol)

Reactions of C=NC(=C)N(O)CNN

| product | barrier (kJ/mol) | reaction energy (kJ/mol) |
|---|---|---|
| C=NC(=C)NO.C=NN | 240 | 52 |
| C=NC(=C)/N=C/NN.O | 282 | -157 |

Reactions of O=C[C@H]1CC=C[C@@H]1C(=O)Cl

| product | barrier (kJ/mol) | reaction energy (kJ/mol) |
|---|---|---|
| O[C@@H]1OC(Cl)=C2C=CC[C@@H]21 | 204 | 71 |
| Cl.O=C=C1C=CCC1C=O | 214 | 117 |
| O[C@]1(Cl)OC=C2CC=C[C@@H]21 | 243 | 74 |
| O=C[C@H]1C=C[C@H]2[C@@H]1[C@]2(O)Cl | 256 | 116 |
| C=C[C@H]1OC=C[C@H]1C(=O)Cl | 271 | 80 |
| C=O.O=C(Cl)C1=CCC=C1 | 276 | 103 |
| O=C(Cl)[C@H]1[C@H]2C=C[C@@H]1[C@@H]2O | 280 | 126 |
| C=O.O=C(Cl)C1C=CC=C1 | 281 | 125 |

Reactions of C/C(O)=N\C#N.C/C=C/C=N/O

| product | barrier (kJ/mol) | reaction energy (kJ/mol) |
|---|---|---|
| C/C=C/[C@H]1N=C=N[C@@](C)(O)N1O | 156 | 142 |
| C=CC(/C=N/O)C(=N)/N=C(\C)O | 179 | -22 |
| C=C[C@H](/C=N/O)[C@](C)(O)NC#N | 180 | -8 |
| C/C=C(/C=N/O)C(C)(O)N=C=N | 279 | 10 |
| C/C(=C/C=N/O)N=C=NC(C)O | 326 | 2 |

Reactions of CC1(C)COS1.FC12CN1CP2

| product | barrier (kJ/mol) | reaction energy (kJ/mol) |
|---|---|---|
| CC1(C)CO[PH]2(CN3CC32F)S1 | 79 | -256 |

Reactions of C/C(C1=CC1)=C(/O)F

| product | barrier (kJ/mol) | reaction energy (kJ/mol) |
|---|---|---|
| CC(C(=O)F)=C1CC1 | 87 | -142 |
| CC(=C=O)C1=CC1.F | 218 | 50 |

Reactions of O=C1C[B-]1(S)[NH+]1COC(O)C1

| product | barrier (kJ/mol) | reaction energy (kJ/mol) |
|---|---|---|
| O=CCB(S)N1COC(O)C1 | 164 | -220 |
| C=[N+](CC(O)O)[B-]1(S)CC1=O | 257 | 22 |

Reactions of CC/C(=C(/Cl)Br)C(C)OC

| product | barrier (kJ/mol) | reaction energy (kJ/mol) |
|---|---|---|
| C/C=C(/CC)C(Cl)Br.C=O | 228 | 39 |

Reactions of ClCC1=CON1.O=C(Cl)C1=CS1

| product | barrier (kJ/mol) | reaction energy (kJ/mol) |
|---|---|---|
| [O-]/C(Cl)=C1/SC1[NH+]1OC=C1CCl | 32 | -22 |
| Cl.O=C(C1=CS1)N1OC=C1CCl | 72 | -29 |